Computed reactions and their energies (gas phase, no zero-point energy; products apart; closed-shell steps only; from a machine-learned potential)

Start: COC(C)(O)OC(F)(F)F

| product | reaction energy (kJ/mol) |
|---|---|
| COC(C)=O.OC(F)(F)F | -30 ± 3 |
| CC(=O)O.COC(F)(F)F | -30 ± 3 |
| C=C(OC)OC(F)(F)F.O | 104 ± 3 |

* * *

Start: C1[BH-]2C3=[O+]C123

| product | reaction energy (kJ/mol) |
|---|---|
| B1CC12[C]O2 | -28 ± 2 |

* * *

Start: COC(O)C[SiH3]

| product | reaction energy (kJ/mol) |
|---|---|
| C=COC.O[SiH3] | -9 ± 2 |
| C=CO.CO[SiH3] | 5 ± 2 |
| CO.O=CC[SiH3] | 57 ± 2 |
| CO/C=C/[SiH3].O | 62 ± 2 |
| CO.O/C=C/[SiH3] | 83 ± 2 |
| COC=O.C[SiH3] | -5 ± 2 |
| COC(=O)C[SiH3].[H][H] | 33 ± 2 |
| OC1C[SiH2]CO1.[H][H] | 62 ± 2 |
| C.O=C(O)C[SiH3] | -80 ± 2 |

* * *

Start: C=CC1(N)SC=CC(=O)S1

| product | reaction energy (kJ/mol) |
|---|---|
| C=CC(=N)SC(=O)/C=C\S | 37 ± 3 |
| N/C1=C\COC(=S)/C=C\S1 | 132 ± 3 |
| C=CC(=N)SC(=O)CC=S | 57 ± 3 |
| C=C=C(N)SC(=O)CC=S | 129 ± 3 |

* * *

Start: CPCC(=O)C(C)=C(C)C

| product | reaction energy (kJ/mol) |
|---|---|
| C=PC.CC(=C=O)C(C)C | 133 ± 3 |
| C=C(C)/C(C)=C(\O)CPC | 37 ± 3 |
| C=PC.CC(C)=C(C)C=O | 113 ± 3 |
| C=C(C)[C@]1(C)O[C@H]1CPC | 95 ± 3 |
| CC1C(=O)CP(C)C1(C)C | -85 ± 3 |

* * *

Start: C[C@H]1CC(N)=C(F)[C@@](F)(S)N1

| product | reaction energy (kJ/mol) |
|---|---|
| CC1CC(N)=C(F)C(=S)N1.F | -24 ± 3 |
| CC1CC(N)=C(F)C(S)=N1.F | 24 ± 3 |
| C[C@H]1CC(N)=C(F)[C@@](F)([S-])[NH2+]1 | 89 ± 3 |
| C[C@H]1CC(=[NH2+])[C@H](F)[C@@](F)([S-])N1 | 121 ± 3 |
| C=CC/C(N)=C(/F)C(N)(F)S | 92 ± 3 |

* * *

Start: C/C=C(/C)C(C)NCN

| product | reaction energy (kJ/mol) |
|---|---|
| C/C=C(/C)C(C)N.C=N | 78 ± 3 |
| C=NC(C)/C(C)=C\C.N | 51 ± 3 |

* * *

Start: C=NNCO/C=C\N

| product | reaction energy (kJ/mol) |
|---|---|
| C=NN=C.NCC=O | 31 ± 2 |
| C#N.N/C=C\OCN | -60 ± 2 |
| C/N=N/CO/C=C\N | 14 ± 2 |